Easiest reactions found, calculated (gas phase, electronic energies; products apart; machine-learned potential, ±0.4 kcal/mol)

CSC=C=O

| product | reaction energy (kcal/mol) | barrier (kcal/mol) | kind |
|---|---|---|---|
| C=[S+]/C=C/[O-] | +26.0 | 49.0 | [1,4] hydrogen shift |
| C#CO.C=S | +58.9 | 67.8 |  |
| C=C=O.C=S | +25.3 | 71.9 | loss of ketene |
| OC1=CSC1 | +7.7 | 89.2 |  |